Isomers by computed energy, kcal/mol (gas phase, no zero-point energy; best shapes found; from a machine-learned potential, ±0.8 kcal/mol)

| isomer | energy |
|---|---|
| CC1(C)S[C@]2(Cl)CCC[C@]12O | 0.0 |
| CC(C)(S)C1(O)CCC=C1Cl | 10.1 |
| CC(C)(S)C(=O)CC/C=C/Cl | 14.3 |
| CC/C=C(/Cl)C(=O)C(C)(C)S | 17.1 |
| CC(C)(S)[C@]12CCC[C@@]1(Cl)O2 | 17.9 |